Calculated reactions (gas phase, electronic energies; relative to separate molecules; closed-shell steps only)

{"reactant": "C/N=C(\\C)ON.NCC1=CCS1", "reactions_kj_mol": [{"product": "CN[C@@](C)(ON)[C@H]1CS/C1=C/N", "barrier": 157, "error": 4, "type": "addition"}, {"product": "CN[C@@](C)(ON)[C@]1(CN)C=CS1", "barrier": 168, "error": 4, "type": "addition"}]}


{"reactant": "C=C(C)CC1=CC1", "reactions_kj_mol": [{"product": "C=C(C)CC#CC", "barrier": 245, "error": 1}, {"product": "C=C=CCC(=C)C", "barrier": 257, "error": 8}, {"product": "C[C@@]12C[C@H]3CC31C2", "barrier": 268, "error": 8}, {"product": "CC1(C)CC12C=C2", "barrier": 269, "error": 1}]}


{"reactant": "Cc1ncoc1C", "reactions_kj_mol": [{"product": "[C-]#[N+]/C(C)=C(/C)O", "barrier": 296, "error": 2}, {"product": "Cc1[nH+][c-]oc1C", "barrier": 310, "error": 2, "type": "[1,2] hydrogen shift"}, {"product": "C=C=C(C)/N=C\\O", "barrier": 346, "error": 2}, {"product": "C=C1OCN=C1C", "barrier": 378, "error": 2, "type": "[1,5] hydrogen shift"}, {"product": "C=C=C(C)OC=N", "barrier": 463, "error": 2}]}


{"reactant": "C/N=C(/C)C1=C=NCCC1", "reactions_kj_mol": [{"product": "C=NC(C)=C=C=NCCC", "barrier": 257, "error": 9}]}


{"reactant": "CSC(=S)[C@@H]1O[C@@H]1O", "reactions_kj_mol": [{"product": "CSC(=S)C(O)C=O", "barrier": 174, "error": 2}, {"product": "CS/C(S)=C\\OC=O", "barrier": 182, "error": 2}, {"product": "CSC(=S)C(=O)CO", "barrier": 187, "error": 2}]}


{"reactant": "CCCC(=N)CNC", "reactions_kj_mol": [{"product": "C=CC.CNCC=N", "barrier": 362, "error": 2, "type": "loss of propene"}, {"product": "CC/C=C(/N)CNC", "barrier": 379, "error": 2, "type": "[1,3] hydrogen shift"}, {"product": "CCCC#N.CNC", "barrier": 402, "error": 2, "type": "loss of dimethylamine"}, {"product": "CCC.CNCC#N", "barrier": 424, "error": 2}]}